Calculated reaction energies (gas phase, electronic energies; products apart; ±0.6 kcal/mol)

Reactions of CCCN1[C@@H](F)[C@@H]2C[C@@H]21

| product | reaction energy (kcal/mol) | kind |
|---|---|---|
| CCC/N=C/C/C=C/F | -17.1 |  |
| CCCN1C=C2CC21.F | 65.4 | loss of hydrogen fluoride |
| CCCN1C(C)=CC1F | -9.3 |  |
| CC/C=N/C(F)C1CC1 | -18.6 |  |
| CCCN1C(F)=CC1C | -6.8 |  |

Reactions of CNC(C)(F)SCSC

| product | reaction energy (kcal/mol) | kind |
|---|---|---|
| C/N=C(\C)SCSC.F | 7.9 | loss of hydrogen fluoride |
| C=C(NC)SCSC.F | 15.2 | loss of hydrogen fluoride |
| C=C(F)SCSC.CN | 27.6 | loss of methylamine |
| C.C/N=C(/F)SCSC | 14.9 | loss of methane |